Computed activation energies (gas phase, no zero-point energy; closed-shell steps only)

product, barrier (kcal/mol)

Reactions of C/N=C1/C(Cl)C(=N)CCN1N
C=NC1=CC(=N)CCN1N.Cl	56.4 ± 0.8  (loss of hydrogen chloride)
C=N[C@]12[C@@H](Cl)[C@@]1(N)CCN2N	64.1 ± 0.8
C=CC(=N)C(Cl)/C(=N\N)NC	68.7 ± 0.8
C=N/C(=N\N)C(Cl)C(=N)CC	80.9 ± 2.1
C/N=C(/CCl)N(N)CCC#N	96.0 ± 0.8
CCN(N)/C(=N\C)C(Cl)C#N	104.3 ± 0.8


Reactions of C=C[C@](C)(O)[C@@H](N)CN
C/C=C(/C)O.N=CCN	55.2 ± 0.6
C[C@H]1NC[C@H](N)[C@@]1(C)O	58.2 ± 0.6
C[C@]1(O)CCNC[C@@H]1N	60.9 ± 0.6
C=CC(=C)C(N)CN.O	69.6 ± 0.6  (loss of water)
C=C=C(C)C(N)CN.O	82.0 ± 0.6  (loss of water)
C=C.CC(=O)C(N)CN	86.1 ± 0.6  (loss of ethylene)
C=CC(C)=O.NCCN	88.3 ± 0.6


Reactions of C=C(C)/C(=C/N)NCOC
COCNC1=C(C)CC1N	36.9 ± 0.7  (ring closure (ring of 4))


Reactions of C=C(S)C(C)N=C=NC
C=C1S/C(=N\C)NC1C	31.6 ± 0.7
C/C=C(\S)CN(C)C#N	32.3 ± 0.7  ([3,3] sigmatropic shift)
C=C1SC(NC)=NC1C	34.9 ± 0.6
CN=C=NC(C)C(C)=S	56.6 ± 0.6  ([1,3] hydrogen shift)


Reactions of C[SiH]1NN1SN=O
C[SiH](N=N)SN=O	30.1 ± 0.5


Reactions of C[C@]1(N)CC[C@@H](O)O1
CC(=N)CCC(O)O	48.8 ± 0.6
CC(N)(O)CCC=O	50.0 ± 0.6


Reactions of CPCC1(C)CO1
C=C(C)COPC	56.8 ± 0.5
CP/C=C(/C)CO	57.4 ± 0.5
CPCC(C)C=O	58.8 ± 2.1
C=C(CO)CPC	60.0 ± 0.5
COC1(C)CP1C	76.0 ± 0.5


Reactions of CC(C)(N)C(=C=S)C=O
CC(C)=[NH2+].[O-]C=C=C=S	26.3 ± 0.6  (dissociation)
CC(C)(N)C1=COC1=S	28.8 ± 0.6  (ring closure (ring of 4))
CC1(C)NC(O)C1=C=S	58.0 ± 0.6
CC(=S)/C(C=O)=C(\C)N	62.8 ± 0.6  ([1,3] shift of a group)
C[C@]1(N)C[C@@H]2S[C@@]21C=O	73.2 ± 0.6